Easiest reactions found, calculated (gas phase, no zero-point energy; reactants and products apart; closed-shell steps only)

C[C@@H](F)[C@]1(O)CCB1N
* C/C=C(/O)CCB(N)F, Ea = 31.2 ± 0.7 kcal/mol, ΔE = -50.3 ± 0.6 kcal/mol
* CC[C@](O)(B=N)[C@@H](C)F, Ea = 72.8 ± 0.7 kcal/mol, ΔE = +9.6 ± 0.6 kcal/mol
* C[C@@H](F)[C@H](O)CCB=N, Ea = 73.2 ± 0.7 kcal/mol, ΔE = +3.8 ± 0.6 kcal/mol
* C/C(F)=C1\CCB1N.O, Ea = 76.5 ± 0.7 kcal/mol, ΔE = +10.1 ± 0.6 kcal/mol  (loss of water)
* CCB(N)C(=O)C(C)F, Ea = 77.8 ± 0.7 kcal/mol, ΔE = -13.0 ± 0.6 kcal/mol

O=C1CCP(C(=O)Br)C1Br
* O=C1CCP(Br)C1Br.[C-]#[O+], Ea = 34.3 ± 0.7 kcal/mol, ΔE = -10.2 ± 0.7 kcal/mol  (loss of carbon monoxide)
* O=C(Br)C1C(=O)CCP1Br, Ea = 50.0 ± 0.7 kcal/mol, ΔE = -18.8 ± 0.7 kcal/mol
* O=C1CCC(=O)P(Br)C1Br, Ea = 64.0 ± 0.7 kcal/mol, ΔE = -5.4 ± 0.7 kcal/mol
* C=CC(=O)C(Br)/P=C(\O)Br, Ea = 66.7 ± 0.7 kcal/mol, ΔE = +34.5 ± 0.7 kcal/mol
* O=C(Br)P1CCC(O)=C1Br, Ea = 70.9 ± 0.7 kcal/mol, ΔE = +2.8 ± 0.7 kcal/mol  ([1,3] hydrogen shift)
* O=C=CCP(CBr)C(=O)Br, Ea = 89.5 ± 0.7 kcal/mol, ΔE = +20.9 ± 0.7 kcal/mol
* O=C1C[C@@H]2P([C@@H]1Br)[C@@]2(O)Br, Ea = 94.3 ± 0.7 kcal/mol, ΔE = +19.6 ± 0.7 kcal/mol

CB[C@@H](CCN)[C@@H](C)[SiH3]
* CB[SiH2]C(C)CCCN, Ea = 51.9 ± 0.7 kcal/mol, ΔE = +4.5 ± 0.6 kcal/mol
* CBC(CC)CCN[SiH3], Ea = 55.4 ± 0.6 kcal/mol, ΔE = -14.6 ± 0.6 kcal/mol
* C=C[C@H](BC)[C@@H](C)[SiH3].N, Ea = 71.6 ± 0.6 kcal/mol, ΔE = +11.6 ± 0.6 kcal/mol  (loss of ammonia)
* C=C([BH-](C)[NH2+]C)C(C)[SiH3], Ea = 100.5 ± 0.6 kcal/mol, ΔE = -9.1 ± 0.6 kcal/mol

CCC(=S)C#CCBr
* C=C=C=C(CC)SBr, Ea = 43.2 ± 0.6 kcal/mol, ΔE = +8.2 ± 0.6 kcal/mol  ([1,5] shift of a group)
* CCC(S)=C=C=CBr, Ea = 52.0 ± 0.6 kcal/mol, ΔE = +10.0 ± 0.6 kcal/mol  ([1,5] hydrogen shift)
* C/C=C(/S)C#CCBr, Ea = 58.1 ± 0.6 kcal/mol, ΔE = +1.7 ± 0.6 kcal/mol  ([1,3] hydrogen shift)
* C=C.S=C=C=CCBr, Ea = 58.6 ± 0.6 kcal/mol, ΔE = +28.4 ± 0.6 kcal/mol  (loss of ethylene)
* CCC1=C=C(Br)CS1, Ea = 67.5 ± 0.6 kcal/mol, ΔE = +18.0 ± 0.6 kcal/mol
* C=C.S=CC#CCBr, Ea = 74.4 ± 2.1 kcal/mol, ΔE = +31.6 ± 0.6 kcal/mol  (loss of ethylene)
* BrCC1CCC2=C1S2, Ea = 76.7 ± 0.6 kcal/mol, ΔE = +24.3 ± 0.6 kcal/mol

C[C@H]1[C@H](C)PO[C@@H]1O
* C[C@H](C=O)[C@H](C)PO, Ea = 45.0 ± 0.6 kcal/mol, ΔE = +8.7 ± 0.6 kcal/mol
* C/C(=C\O)C(C)PO, Ea = 69.2 ± 0.6 kcal/mol, ΔE = +14.9 ± 0.6 kcal/mol
* CC1=COPC1C.O, Ea = 69.3 ± 0.6 kcal/mol, ΔE = +16.7 ± 0.6 kcal/mol  (loss of water)
* C[C@H](P)[C@H](C)C(=O)O, Ea = 74.1 ± 0.6 kcal/mol, ΔE = +1.8 ± 0.6 kcal/mol
* CCC(C)POC=O, Ea = 83.9 ± 0.6 kcal/mol, ΔE = +0.3 ± 0.6 kcal/mol

C=C/N=C(\C)C(=C)CO
* C=C/N=C(\C)C=C.C=O, Ea = 94.9 ± 0.6 kcal/mol, ΔE = +22.5 ± 0.6 kcal/mol  (loss of formaldehyde)
* C.C=C/N=C1\OCC1=C, Ea = 101.1 ± 0.7 kcal/mol, ΔE = +23.0 ± 0.6 kcal/mol  (loss of methane)

Br/C=C1/C=CO1.CC([SiH3])C#N
* CC(C#N)[SiH2]OCC=C=CBr, Ea = 38.3 ± 0.8 kcal/mol, ΔE = -56.2 ± 0.8 kcal/mol
* CC([SiH3])=C=NC1(CBr)C=CO1, Ea = 42.4 ± 0.8 kcal/mol, ΔE = -6.0 ± 0.8 kcal/mol  (addition)
* C[C@@H](C#N)[SiH2][C@H](Br)C1=CCO1, Ea = 44.3 ± 0.8 kcal/mol, ΔE = -37.5 ± 0.8 kcal/mol  (addition)
* C[C@@H](C#N)[SiH2][C@H](Br)[C@@H]1C=CO1, Ea = 53.2 ± 0.8 kcal/mol, ΔE = -36.1 ± 0.8 kcal/mol  (addition)

C=C(/C=C/N(C)C)OCC
* C=C=CCN(C)C.CC=O, Ea = 67.7 ± 0.7 kcal/mol, ΔE = +30.7 ± 0.7 kcal/mol  (loss of acetaldehyde)

C=C1NCCNS1
* C=C=NCC[NH2+][S-], Ea = 45.9 ± 0.5 kcal/mol, ΔE = +31.4 ± 0.6 kcal/mol
* CC1=NCCNS1, Ea = 53.6 ± 0.5 kcal/mol, ΔE = -10.6 ± 0.5 kcal/mol  ([1,3] hydrogen shift)
* CC(=S)NCC=N, Ea = 56.8 ± 0.5 kcal/mol, ΔE = -19.4 ± 0.5 kcal/mol
* CC12NCCN1S2, Ea = 65.9 ± 0.5 kcal/mol, ΔE = +1.1 ± 0.5 kcal/mol

C[C@@H]1/C(=C\N)[C@H]1O
* CC/C(C=N)=C/O, Ea = 37.6 ± 2.1 kcal/mol, ΔE = -33.7 ± 0.5 kcal/mol
* CC/C(C=N)=C\O, Ea = 58.1 ± 0.5 kcal/mol, ΔE = -28.6 ± 0.5 kcal/mol
* CC(C=O)/C=C\N, Ea = 58.8 ± 0.6 kcal/mol, ΔE = -31.4 ± 0.5 kcal/mol

C=C(Cl)C(C)(C)CC
* C=C.CC(C)=C(C)Cl, Ea = 57.4 ± 0.6 kcal/mol, ΔE = +24.3 ± 0.6 kcal/mol  (loss of ethylene)
* C#CC(C)(C)CC.Cl, Ea = 67.2 ± 0.6 kcal/mol, ΔE = +30.9 ± 0.6 kcal/mol  (loss of hydrogen chloride)
* C[C@@H]1C(C)(C)[C@]1(C)Cl, Ea = 79.2 ± 2.1 kcal/mol, ΔE = +5.9 ± 0.6 kcal/mol
* C=C1CCC1(C)C.Cl, Ea = 87.5 ± 0.6 kcal/mol, ΔE = +22.6 ± 0.6 kcal/mol  (loss of hydrogen chloride)
* CC1(C)CCCC1Cl, Ea = 109.1 ± 0.6 kcal/mol, ΔE = -16.3 ± 0.6 kcal/mol

C=C1CCCC1(S)CC
* CC[C@@]12CCC[C@]1(C)S2, Ea = 49.2 ± 0.6 kcal/mol, ΔE = -9.9 ± 0.6 kcal/mol
* C=C.CC1=C(S)CCC1, Ea = 59.0 ± 0.6 kcal/mol, ΔE = +21.7 ± 0.6 kcal/mol  (loss of ethylene)
* C=C(CCC)C(=S)CC, Ea = 74.4 ± 0.6 kcal/mol, ΔE = +10.2 ± 0.6 kcal/mol
* C=CC/C(C)=C(/S)CC, Ea = 82.8 ± 2.1 kcal/mol, ΔE = +16.4 ± 0.6 kcal/mol